Easiest reactions found, calculated (gas phase, no zero-point energy; products apart; closed-shell steps only; from a machine-learned potential)

reactant: CO/C(C)=C(\C)C#N
product: C.C=C(C#N)C(C)=O
barrier: 61.4 ± 2.1 kcal/mol
reaction energy: 2.2 ± 0.6 kcal/mol

reactant: CO/C(C)=C(\C)C#N
product: CC(=O)C(C)(C)C#N
barrier: 73.3 ± 0.6 kcal/mol
reaction energy: -18.6 ± 0.6 kcal/mol

reactant: CO/C(C)=C(\C)C#N
product: CO[C@H]1C[C@@]1(C)C#N
barrier: 79.0 ± 2.1 kcal/mol
reaction energy: 14.3 ± 0.6 kcal/mol

reactant: CO/C(C)=C(\C)C#N
product: C=C=C(C)C#N.CO
barrier: 81.2 ± 0.6 kcal/mol
reaction energy: 36.3 ± 0.6 kcal/mol